Computed reactions, easiest found (electronic energies, gas phase; products apart; closed-shell steps only; from a machine-learned potential, ±0.6 kcal/mol)

Reactant: C#CC(CC)C(=O)ON
Product: C=C.C=C=CC(=O)ON
Reaction energy: +23.8 kcal/mol
Barrier: 57.5 kcal/mol

Reactant: C#CC(CC)C(=O)ON
Product: C#C[C@@H](CC)[C@]1(O)NO1
Reaction energy: +20.3 kcal/mol
Barrier: 70.9 kcal/mol

Reactant: C#CC(CC)C(=O)ON
Product: CCC1=C=COC1ON
Reaction energy: +53.6 kcal/mol
Barrier: 85.1 kcal/mol